[R]c1ccc[nH]1 with formonitrile oxide ([3+2] cycloaddition): calculated barriers for 7 substituents R (gas phase, no zero-point energy; relative to separate molecules; lowest routes found; from a machine-learned potential, ±0.7 kcal/mol)

R = methylthio: C#[N+][O-].CSc1ccc[nH]1 → CS[C@]12NC=C[C@H]1C=NO2

barrier, reaction energy (kcal/mol)
- H  17  -26
- oxiranyl  17  -26
- vinyl  18  -23
- methylthio  18  -26
- bromo  20  -29
- acetyl  20  -20
- chloro  20  -29